Calculated reactions, lowest barriers found (gas phase, no zero-point energy; products apart; machine-learned potential, ±3 kJ/mol)

Start: C[C@@H](O)N(C)[SiH2][C@H](O)Cl

| product | barrier (kJ/mol) | reaction energy (kJ/mol) |
|---|---|---|
| CC(O)N(C)[SiH2]C=O.Cl | 143 | 80 |
| C[C@@H](O)N(C)[Si@H](Cl)CO | 170 | -147 |
| CC=O.CN[SiH2]C(O)Cl | 213 | 62 |
| C=CO.CN[SiH2]C(O)Cl | 338 | 101 |